Easiest reactions found, calculated (gas phase, electronic energies; reactants and products apart; closed-shell steps only)

**CC=C=C(C)P.CN(C)C(=O)O**
1. C/C=C\C(C)=P.CN(C)C(=O)O; barrier 30.1 ± 0.8 kcal/mol   ΔE = -11.4 ± 0.8 kcal/mol
2. C=C(P)/C(=C\C)C(O)(O)N(C)C; barrier 52.9 ± 0.8 kcal/mol   ΔE = 3.4 ± 0.8 kcal/mol  (addition)

---

**C=C1C[C@@H]([SiH3])[C@@H]1C**
1. C/C=C/[SiH3].C=C=C; barrier 64.2 ± 0.5 kcal/mol   ΔE = 30.2 ± 0.5 kcal/mol  (retro-[2+2] cycloaddition)
2. C=C(C)C(C)C=[SiH2]; barrier 66.7 ± 0.5 kcal/mol   ΔE = 13.4 ± 0.5 kcal/mol
3. C#CCC([SiH3])CC; barrier 78.2 ± 2.1 kcal/mol   ΔE = 10.3 ± 0.5 kcal/mol